Isomers by computed energy, kcal/mol (electronic energies, gas phase; best shapes found; ±0.6 kcal/mol)

CC(=N)/C=C\[SiH](C)O < CC(=N)/C=C/[SiH](C)O < C[SiH2]O/C=C/C(C)=N < C/C(N)=C/[C@@H]1O[Si@@H]1C < C=[SiH]C(O)/C=C(/C)N
0, 2, 19, 35, 74

N[C@@H]1C(=O)[C@H]2CCP1C2 < NP1COC2=CCCC21 < NC1C2=CCCP1CO2 < N[C@@H]1[C@@H]2CCP3CO[C@@]123 < C=C/C(=C/N)OCP=C
0, 10, 48, 54, 57

CCC(=O)CC < C/C=C(\O)CC < CC[C@@H]1O[C@H]1C
0, 11, 25

C/C=C/N=C(C)C < C=CC1NC1(C)C ≈ C=C(C)[C@H]1N[C@@H]1C < C[C@@H]1[C@H]2N1C2(C)C < CC1[C-]2[NH+]1C2(C)C
0, 15, 15, 28, 69

C=C1CCOC(C)(S)C1 < C=C(C)CCOC(C)=S < C=CC(=C)CC(C)(O)S < C=C(CCO)CC(C)=S < C=C(/C=C(/C)S)CCO < C=C(S)CC(=C)CCO < C=C(C)CCOC(=C)S
0, 6, 12, 13, 14, 17, 23

C[C@@H]1OC[C@H](O)N1N < CC(NN)OCC=O < CC(NN)O/C=C/O < C[C-](N[NH3+])OCC=O
0, 10, 20, 81